Loss of carbon monoxide, calculated (gas phase, electronic energies; products apart; closed-shell steps only; machine-learned potential)

reaction energy, barrier in kcal/mol
- C[C@H]1SOC(=O)[C@@]1(C)O → CC(=O)C(C)SO.[C-]#[O+]: 15.2 ± 0.6, 55.5 ± 0.6
- CC1=COC2C=C12 → CC=C1C=C1.[C-]#[O+]: -7.8 ± 0.3, 61.4 ± 0.3
- CC1=C[C@H]2CO[Si@H](N2)C1=O → C/C=C/C1CO[SiH]=N1.[C-]#[O+]: 48.2 ± 0.7, 74.5 ± 0.8
- NC(=O)c1ccccc1 → Nc1ccccc1.[C-]#[O+]: 20.1 ± 0.6, 102.9 ± 0.8
- COC1(N)CCCC(=O)O1 → COC1(N)CCCO1.[C-]#[O+]: 22.5 ± 0.7, 103.0 ± 0.7